Easiest reactions found, calculated (electronic energies, gas phase; products apart, ions in contact; from a machine-learned potential, ±0.02 eV)

**COP(=O)([O-])OCCF**

| product | barrier (eV) | reaction energy (eV) |
|---|---|---|
| COP1(=O)OCCO1.[F-] | 1.35 | 0.89 |
| COP1([O-])(O)OCC1F | 2.47 | 2.11 |
| C=CF.COP(=O)([O-])O | 3.09 | 0.42 |

* * *

**CC(C)/C=C(\N)P**

| product | barrier (eV) | reaction energy (eV) |
|---|---|---|
| CC(C)/C=C(\[NH3+])[PH-] | 2.26 | 1.90 |
| CC(C)CC(N)=P | 2.58 | -0.20 |
| CC(C)CC(=N)P | 2.93 | -0.02 |
| C.C/C=C/C(=N)P | 2.93 | 0.81 |
| C.C/C=C\C(=N)P | 3.16 | 0.88 |